Isomers by computed energy, kcal/mol (gas phase, no zero-point energy; best shapes found)

CC(O)(Cl)N1C2N=S21 < C/C(O)=N\C(Cl)N=S < CC(O)(Cl)/N=C\N=S ≈ CC(O)(Cl)/N=C/N=S
0, 3 ± 2, 10 ± 2, 10 ± 2

---

ClC1=NCCC1 < N=C1CCC1Cl < C=CNC(=C)Cl < CCC1(Cl)C=N1 < Cl[C@]12CC[C@H]1N2 < ClC1=[NH+][CH-]CC1
0, 18 ± 1, 22 ± 1, 37 ± 1, 39 ± 1, 40 ± 1

---

C=C=C(O)CC(C)(C)O < CC(C)(O)CC#CCO < CC(C)(O)C/C=C1\CO1
0, 3 ± 1, 10 ± 1

---

C[C@@H]1COC(=N)[C@@H]1CF < C[C@H](O)C[C@H](C#N)CF < C[C@H](CO)[C@H](C#N)CF < CC(CO)C(=C=N)CF < C[C@H](CO)[C@@H]1C(=N)[C@H]1F
0, 5 ± 1, 6 ± 1, 30 ± 1, 49 ± 1